Loss of carbon dioxide, calculated (gas phase, electronic energies; products apart; closed-shell steps only; from a machine-learned potential, ±0.7 kcal/mol)

(reaction energy; kcal/mol)
O=C(O)CS(=O)(=O)Cl → C=S(=O)(O)Cl.O=C=O: 33.7
NC1CCN(C(=O)O)S1 → NC1CCNS1.O=C=O: -1.2
COC(F)(OC=O)C1=NC1 → CO/C(F)=C1/CN1.O=C=O: -8.4
C[C@H]1O[C@H]1SC#CC(=O)O → C#CS[C@@H]1O[C@@H]1C.O=C=O: -6.5
COC(F)(OC=O)C1=NC1 → COC(F)C1=NC1.O=C=O: -16.4
O=C(O)CS(=O)(=O)Cl → CS(=O)(=O)Cl.O=C=O: -13.0